Lowest calculated barriers found (electronic energies, gas phase; products apart, ions in contact; from a machine-learned potential)

Reactions of CN1BN[C@H](Br)[C@]1(S)Cl

| product | barrier (kcal/mol) | reaction energy (kcal/mol) | kind |
|---|---|---|---|
| CN1BNC(Br)C1=S.Cl | 20.3 ± 0.6 | -5.7 ± 0.6 | loss of hydrogen chloride |
| CN1BN[C@@H](S)[C@]1(Cl)Br | 34.2 ± 0.7 | -0.7 ± 0.6 |  |
| C[NH+]1BNC(Br)C1([S-])Cl | 35.5 ± 0.6 | 24.8 ± 0.6 | [1,3] hydrogen shift |
| C[N+]1=C(S)C(Br)NB1.[Cl-] | 38.3 ± 0.6 | 22.6 ± 0.6 | dissociation |
| CN1BNC(Br)=C1Cl.S | 47.5 ± 0.7 | 12.0 ± 0.6 | loss of hydrogen sulfide |

Reactions of OCOC(Cl)CS

| product | barrier (kcal/mol) | reaction energy (kcal/mol) | kind |
|---|---|---|---|
| Cl.OCO/C=C/S | 38.6 ± 0.5 | 22.1 ± 0.5 | loss of hydrogen chloride |
| C=O.OC(Cl)CS | 53.5 ± 0.5 | 14.9 ± 0.5 | loss of formaldehyde |
| O=CCS.OCCl | 55.9 ± 0.5 | 14.0 ± 0.5 |  |
| C=S.OCOCCl | 91.1 ± 0.5 | 31.5 ± 0.5 |  |
| CC(S)(Cl)OCO | 96.0 ± 0.5 | 2.3 ± 0.5 |  |

Reactions of C=NC(F)(NC)SCC(=C)C

| product | barrier (kcal/mol) | reaction energy (kcal/mol) | kind |
|---|---|---|---|
| C=N/C(=N/C)SCC(=C)C.F | 28.8 ± 0.8 | 7.0 ± 0.8 | loss of hydrogen fluoride |
| C=NC(F)([S-])[NH+](C)CC(=C)C | 68.9 ± 0.8 | 14.2 ± 0.8 | [1,3] shift of a group |

Reactions of C#C/C(C)=N\C=C

| product | barrier (kcal/mol) | reaction energy (kcal/mol) | kind |
|---|---|---|---|
| CC1=C=CCC=N1 | 34.8 ± 0.5 | 10.9 ± 0.5 | ring closure (ring of 6) |
| CC1=C=CC2CN12 | 62.6 ± 2.1 | 46.2 ± 0.5 |  |
| C#CC(=C)/N=C/C | 90.5 ± 0.5 | -0.1 ± 0.5 | [1,5] hydrogen shift |